Calculated reaction energies (electronic energies, gas phase; products apart; machine-learned potential, ±0.7 kcal/mol)

**CBC/C(C#CC)=C(\C)O**
  CC#C[C@]1([C@@H](C)O)CB1C   ΔE +18.7 kcal/mol
  CBCC(=C=CC)C(C)=O   ΔE -1.6 kcal/mol  ([1,5] hydrogen shift)
  C/C=C/C1(C(C)=O)CB1C   ΔE -10.1 kcal/mol
  BC.C=C(O)C(=C)C#CC   ΔE +39.3 kcal/mol